Computed reactions and their energies (gas phase, no zero-point energy; reactants and products apart; closed-shell steps only; from a machine-learned potential, ±0.5 kcal/mol)

product, reaction energy (kcal/mol)

CC1=C(C#N)P[C@@H](Cl)N[C@@H]1C
CC1=C(C#N)PC=NC1C.Cl	+12  (loss of hydrogen chloride)
CC1=C(C#N)P=CNC1C.Cl	+8  (loss of hydrogen chloride)
CC1=C(C#N)[P-][C@@H](Cl)[NH2+][C@@H]1C	+34  (hydrogen shift)
C[C@H]1N[C@H](Cl)P2[C@@H](C#N)[C@]12C	+1
C/C(=C(/P)C#N)C(C)/N=C/Cl	+18
C[C@H](C(=P)C#N)[C@@H](C)/N=C/Cl	+19
CC1=C(C)[C-](C#N)PC(Cl)[NH2+]1	+39  ([1,2] hydrogen shift)


C=CS(C)=O.[CH2-][S+](C)C
C/S([O-])=C/CC[S+](C)C	-8  (addition)


C=C1OC=C(Cl)O1
C=C1OC1C(=O)Cl	+6  ([1,3] shift of a group)
C=C1O[C]C(Cl)O1	+37  ([1,2] hydrogen shift)
C=C1OC1(Cl)C=O	+17  ([1,3] shift of a group)


N#CCC=C=CCl
C#CC(Cl)N=C=C	+34  ([3,3] sigmatropic shift)
C#C/C=C\C#N.Cl	+13  (loss of hydrogen chloride)
N#C/C=C/C=C/Cl	-20  ([1,3] hydrogen shift)
C#N.C=CC#CCl	+32  (loss of hydrogen cyanide)
ClC=C=CC1C=N1	+41


FCC=C=CC[SiH3]
FC/C=C\C1C[SiH2]1	-2
C=C/C([SiH3])=C/CF	-12  ([1,3] shift of a group)
C=C/C(F)=C/C[SiH3]	-18  ([1,3] shift of a group)
C=CC#CC[SiH3].F	+8  (loss of hydrogen fluoride)
C#CCCF.C=[SiH2]	+43
C=C=C=CC[SiH3].F	+18  (loss of hydrogen fluoride)


C=NCCF.CCCSPC
CCCSP(C)CNCCF	-23  (addition)
C=NCC.CCCSP(C)F	-32